Calculated barriers (gas phase, electronic energies; from a machine-learned potential, ±0.5 kcal/mol)

# NCN=C=CCO
- C=N.N#CCCO: barrier 28 kcal/mol
- C#CNCN.C=O: barrier 49 kcal/mol  (loss of formaldehyde)
- C=C=NCN.C=O: barrier 64 kcal/mol  (loss of formaldehyde)
- C=C=C=NCN.O: barrier 71 kcal/mol  (loss of water)